Calculated reactions, lowest barriers found (gas phase, electronic energies; products apart)

C=CCCO[N+](=O)[O-]

| product | reaction energy (kcal/mol) | barrier (kcal/mol) | kind |
|---|---|---|---|
| C1CC2CON(O1)O2 | -2 ± 1 | 39 ± 1 |  |
| C=CCC=O.O=NO | -18 ± 1 | 46 ± 1 |  |
| C=CC=C.O=[N+]([O-])O | +13 ± 1 | 48 ± 1 | loss of butadiene |
| O=[N+]([O-])C1CCOC1 | -35 ± 1 | 61 ± 2 |  |